Calculated reaction path (gas phase, no zero-point energy; machine-learned potential, ±0.5 kcal/mol)

CCN1[C@@H](N)[C@H]1[SiH3] → CCN([SiH3])/C=C/N

19
reactant, positions in Å
C -0.906 -2.057 1.068
C -0.357 -1.622 -0.276
N -0.416 -0.171 -0.401
C 0.583 0.438 -1.260
N 0.264 1.561 -2.077
C 0.742 0.539 0.214
Si 0.321 2.039 1.229
H -0.883 -3.141 1.164
H -1.933 -1.717 1.185
H -0.314 -1.630 1.879
H 0.674 -1.984 -0.397
H -0.954 -2.047 -1.085
H 1.258 -0.253 -1.755
H -0.174 1.251 -2.935
H -0.401 2.158 -1.604
H 1.516 -0.113 0.618
H -0.606 2.917 0.491
H 1.545 2.795 1.562
H -0.326 1.610 2.484

19
transition state, 36.5 kcal/mol above the reactant
C 0.055 -1.831 1.585
C -0.319 -1.408 0.172
N -0.202 0.033 -0.018
C 0.718 0.599 -1.583
N 0.452 1.696 -2.288
C 1.153 0.676 -0.209
Si -0.962 1.310 0.865
H 0.035 -2.915 1.681
H -0.649 -1.414 2.306
H 1.053 -1.479 1.841
H 0.349 -1.888 -0.548
H -1.338 -1.721 -0.058
H 0.561 -0.329 -2.136
H -0.079 1.664 -3.139
H 0.583 2.578 -1.820
H 1.970 0.025 0.099
H -1.111 2.501 0.008
H -0.300 1.641 2.139
H -2.337 0.835 1.199

19
product, -20.2 kcal/mol relative to the reactant
C 0.530 -1.715 1.638
C -0.407 -1.525 0.453
N -0.586 -0.133 0.048
C 0.543 1.012 -1.746
N 1.624 1.619 -2.385
C 0.558 0.501 -0.508
Si -1.798 0.871 0.729
H 0.609 -2.771 1.896
H 0.162 -1.176 2.512
H 1.532 -1.354 1.411
H -0.032 -2.085 -0.407
H -1.389 -1.932 0.696
H -0.354 0.917 -2.345
H 1.361 2.360 -3.013
H 2.355 1.922 -1.762
H 1.455 0.574 0.102
H -2.254 1.856 -0.272
H -1.359 1.638 1.920
H -2.916 -0.007 1.133

Bond lengths, start to saddle to product (Å; atoms in order): N3-C4 1.45, 1.90, 2.41; C6-Si7 1.86, 2.46, 2.69; N3-Si7 2.84, 1.73, 1.72